Easiest reactions found, calculated (electronic energies, gas phase; relative to the pair in contact; products in contact; ±1.9 kJ/mol)

**CSC=C=O.[Br-]**
- CSC#CO.[Br-]: barrier 168 kJ/mol; energy change +79 kJ/mol  (hydrogen shift, carried by another molecule)
- CS/C([O-])=C\Br: barrier 257 kJ/mol; energy change +78 kJ/mol

* * *

**C=CN(C)C.[N-]=[N+]=[N-]**
- CN(C)C1CN=N[N-]1: barrier 149 kJ/mol; energy change +17 kJ/mol  ([3+2] cycloaddition)

* * *

**C=C(C)C=C=O.CC#[O+]**
- CC(=O)/[O+]=C1/C=C(C)C1: barrier 63 kJ/mol; energy change -108 kJ/mol
- CC(=O)/[O+]=C/C=C1CC1: barrier 112 kJ/mol; energy change -38 kJ/mol